Calculated barriers (gas phase, no zero-point energy; closed-shell steps only; machine-learned potential)

{"reactant": "C=C(CF)[C@@]1(C)O[C@@H]1O", "reactions_kcal_mol": [{"product": "C/C(CF)=C(/C)C(=O)O", "barrier": 51, "error": 1}]}


{"reactant": "CC[C@@]12NC[C@@H]1CN[C@@H]2C", "reactions_kcal_mol": [{"product": "C=N.CCC1=CCNC1C", "barrier": 68, "error": 2, "type": "retro-[2+2] cycloaddition"}, {"product": "C=N[C@H](C)[C@@]1(CC)CCN1", "barrier": 113, "error": 1}]}


{"reactant": "CCP(C)NC(C)=O", "reactions_kcal_mol": [{"product": "CCP(C)OC(C)=N", "barrier": 36, "error": 1, "type": "[1,3] shift of a group"}, {"product": "CCP(C)/N=C(\\C)O", "barrier": 48, "error": 1, "type": "[1,3] hydrogen shift"}, {"product": "C=C(O)NP(C)CC", "barrier": 67, "error": 1, "type": "[1,3] hydrogen shift"}, {"product": "C=C.CPNC(C)=O", "barrier": 73, "error": 1, "type": "loss of ethylene"}, {"product": "C=C=O.CCP(C)N", "barrier": 78, "error": 1, "type": "loss of ketene"}, {"product": "C.CCP(C)N=C=O", "barrier": 84, "error": 1, "type": "loss of methane"}, {"product": "CP1CCC(C)(O)N1", "barrier": 86, "error": 1}]}


{"reactant": "O=C1CNOC1=S", "reactions_kcal_mol": [{"product": "C=N.O=C=S.[C-]#[O+]", "barrier": 21, "error": 1}, {"product": "O=C1CN2OC12S", "barrier": 74, "error": 1}, {"product": "Oc1c[nH]oc1=S", "barrier": 75, "error": 1, "type": "[1,3] hydrogen shift"}]}


{"reactant": "C=NCC(C)(SN=C)C(=C)C", "reactions_kcal_mol": [{"product": "C=NCC/C(C)=C(/C)SN=C", "barrier": 41, "error": 1, "type": "[3,3] sigmatropic shift"}, {"product": "C#N.C=NCC(C)(S)C(=C)C", "barrier": 62, "error": 1, "type": "loss of hydrogen cyanide"}, {"product": "C=NS[C@@]1(C)[C@@H](N=C)C1(C)C", "barrier": 78, "error": 2}, {"product": "C=NCC1(C)SNCC=C1C", "barrier": 83, "error": 1}]}


{"reactant": "CC/C(=C/O)C(=S)Cl", "reactions_kcal_mol": [{"product": "CC/C(C=O)=C(/S)Cl", "barrier": 8, "error": 1, "type": "[1,5] hydrogen shift"}, {"product": "CCC(=C=S)C=O.Cl", "barrier": 25, "error": 1, "type": "loss of hydrogen chloride"}, {"product": "CCC(C=O)C(=S)Cl", "barrier": 67, "error": 1, "type": "[1,3] hydrogen shift"}, {"product": "C[C@@H]1/C(=C(\\S)Cl)[C@H]1O", "barrier": 70, "error": 2}, {"product": "CC[C@@]1(C=O)S[C@H]1Cl", "barrier": 70, "error": 2}]}